Lowest calculated barriers found (gas phase, electronic energies; relative to separate molecules; products apart, ions in contact; closed-shell steps only; machine-learned potential)

# CC(=O)C(F)(Cl)C#CS
- CC(O)(Cl)C(F)=C=C=S: activation energy 133 ± 3 kJ/mol   reaction energy -11 ± 3 kJ/mol
- CC(=O)C(F)=C=C(S)Cl: activation energy 208 ± 3 kJ/mol   reaction energy -8 ± 3 kJ/mol  ([1,3] shift of a group)
- CC(=O)C(Cl)=C=C(F)S: activation energy 262 ± 3 kJ/mol   reaction energy -8 ± 3 kJ/mol  ([1,3] shift of a group)
- C=C=O.FC(Cl)=C=CS: activation energy 279 ± 3 kJ/mol   reaction energy 112 ± 3 kJ/mol  (loss of ketene)

---

# CN(C#CN)/C(N)=C/N
- CN1[C]C(N)N/C1=C\N: activation energy 165 ± 3 kJ/mol   reaction energy -33 ± 3 kJ/mol

---

# C=C(F)/C(=C\O)CCC
- CCC/C(C=O)=C(/C)F: activation energy 104 ± 3 kJ/mol   reaction energy -40 ± 3 kJ/mol  ([1,5] hydrogen shift)
- C=C=C(C=O)CCC.F: activation energy 161 ± 3 kJ/mol   reaction energy 71 ± 3 kJ/mol  (loss of hydrogen fluoride)
- C/C(F)=C1\CCCC1O: activation energy 286 ± 9 kJ/mol   reaction energy -55 ± 3 kJ/mol
- C=C(F)[C@@H]1CCC[C@H]1O: activation energy 447 ± 3 kJ/mol   reaction energy -42 ± 3 kJ/mol

---

# CC/C=C(/C=N)NC
- C=[NH+][C-](C=N)CCC: activation energy 212 ± 2 kJ/mol   reaction energy 72 ± 2 kJ/mol  ([1,4] hydrogen shift)
- CCC/C(C=N)=N/C: activation energy 298 ± 2 kJ/mol   reaction energy 12 ± 2 kJ/mol  ([1,3] hydrogen shift)
- C.C=C/C(C=N)=N/C: activation energy 302 ± 2 kJ/mol   reaction energy 99 ± 2 kJ/mol  (loss of methane)

---

# CC(=O)/[O+]=C\C=C\O
- C/[O+]=C/C=C/O.[C-]#[O+]: activation energy 338 ± 2 kJ/mol   reaction energy 35 ± 1 kJ/mol  (loss of carbon monoxide)
- C=C(O)/[O+]=C\C=C\O: activation energy 344 ± 2 kJ/mol   reaction energy 89 ± 1 kJ/mol  ([1,3] hydrogen shift)

---

# N/C=C\Cl.O=C(CP)CCl
- NC(CCl)O/C(=C\P)CCl: activation energy 125 ± 3 kJ/mol   reaction energy -23 ± 3 kJ/mol  (addition)
- N=C[C@@H](Cl)[C@@](O)(CP)CCl: activation energy 159 ± 3 kJ/mol   reaction energy -50 ± 3 kJ/mol  (addition)
- NCC(Cl)O/C(=C\Cl)CP: activation energy 211 ± 3 kJ/mol   reaction energy -1 ± 3 kJ/mol  (addition)
- N=C[C@@H](Cl)O[C@H](CP)CCl: activation energy 234 ± 3 kJ/mol   reaction energy -6 ± 3 kJ/mol  (addition)

---

# CN/N=C1\CCCC(C)=C1F
- C=C.C=C(C)C(F)=C=NNC: activation energy 351 ± 3 kJ/mol   reaction energy 273 ± 3 kJ/mol  (retro-[4+2] cycloaddition)
- CNN[C@@]12C[C@@H]1CC(C)=C2F: activation energy 448 ± 9 kJ/mol   reaction energy 110 ± 3 kJ/mol
- CC/C=C(/C)C(F)=C=NNC: activation energy 501 ± 3 kJ/mol   reaction energy 171 ± 3 kJ/mol

---

# C=CC[C@@]1(C)O[C@]1(Cl)C(C)=N
- C=CCC(C)(Cl)C(=O)C(C)=N: activation energy 173 ± 3 kJ/mol   reaction energy -72 ± 3 kJ/mol
- C=CCC(=C)C(O)(Cl)C(C)=N: activation energy 227 ± 4 kJ/mol   reaction energy -35 ± 3 kJ/mol
- C=C/C=C(\C)C(O)(Cl)C(C)=N: activation energy 238 ± 3 kJ/mol   reaction energy -51 ± 3 kJ/mol
- C=C1OC1(Cl)C(C)=N.C=CC: activation energy 309 ± 3 kJ/mol   reaction energy 155 ± 3 kJ/mol  (loss of propene)
- C.C=CC[C@@]1(C)O[C@]1(Cl)C#N: activation energy 433 ± 3 kJ/mol   reaction energy 50 ± 3 kJ/mol  (loss of methane)